Lowest calculated barriers found (gas phase, no zero-point energy; relative to separate molecules; products apart, ions in contact; closed-shell steps only; machine-learned potential, ±0.6 kcal/mol)

Reactant: CC#CC(C)C(=N)Br
Product: Br.CC#CC(C)C#N
Barrier: 37.5 kcal/mol
Reaction energy: 7.0 kcal/mol

Reactant: CC#CC(C)C(=N)Br
Product: Br.CC#CC(C)=C=N
Barrier: 42.7 kcal/mol
Reaction energy: 28.6 kcal/mol

Reactant: CC#CC(C)C(=N)Br
Product: C=C=C1[C@@H](C)[C@]1(N)Br
Barrier: 56.5 kcal/mol
Reaction energy: 25.1 kcal/mol

Reactant: CC#CC(C)C(=N)Br
Product: CC#C/C(C)=C(/N)Br
Barrier: 68.1 kcal/mol
Reaction energy: 3.1 kcal/mol

* * *

Reactant: CCC(Cl)(CC)CF
Product: CCC(F)(CC)CCl
Barrier: 54.4 kcal/mol
Reaction energy: -0.5 kcal/mol

Reactant: CCC(Cl)(CC)CF
Product: CCC(=CF)CC.Cl
Barrier: 54.7 kcal/mol
Reaction energy: 20.0 kcal/mol

Reactant: CCC(Cl)(CC)CF
Product: C/C=C(\CC)CF.Cl
Barrier: 56.7 kcal/mol
Reaction energy: 20.2 kcal/mol

Reactant: CCC(Cl)(CC)CF
Product: CCC(C)(CF)CCl
Barrier: 69.6 kcal/mol
Reaction energy: 2.3 kcal/mol

Reactant: CCC(Cl)(CC)CF
Product: CC[C@@]1(Cl)C[C@@H]1C.F
Barrier: 90.5 kcal/mol
Reaction energy: 19.7 kcal/mol

Reactant: CCC(Cl)(CC)CF
Product: CC[C@@]1(Cl)C[C@H]1C.F
Barrier: 91.6 kcal/mol
Reaction energy: 20.2 kcal/mol

Reactant: CCC(Cl)(CC)CF
Product: CCC1(Cl)CCC1.F
Barrier: 97.7 kcal/mol
Reaction energy: 15.5 kcal/mol

* * *

Reactant: CS/N=C1\SNN1Cl.ON=C=C=C=S
Product: CS[N+](=C1\SNN1Cl)/C(C#C[S-])=N/O
Barrier: 13.1 kcal/mol
Reaction energy: 1.7 kcal/mol

* * *

Reactant: C/C(=C(\[O-])O)c1ccc(N)cc1
Product: C/C([C-]=O)=C1\C=CC(N)=CC1O
Barrier: 59.2 kcal/mol
Reaction energy: 53.9 kcal/mol

* * *

Reactant: CC(=O)CN.[CH2-][S+](C)C
Product: C=C([O-])CN.C[S+](C)C
Barrier: 14.4 kcal/mol
Reaction energy: -1.4 kcal/mol

Reactant: CC(=O)CN.[CH2-][S+](C)C
Product: C/C([O-])=C/N.C[S+](C)C
Barrier: 16.8 kcal/mol
Reaction energy: -3.3 kcal/mol

* * *

Reactant: CCCC(C)/C(F)=C/[SiH3]
Product: C/C=C(\F)C[SiH3].C=CC
Barrier: 59.7 kcal/mol
Reaction energy: 25.4 kcal/mol